[1,3] shift of a group, calculated (gas phase, no zero-point energy; closed-shell steps only; ±0.5 kcal/mol)

(reaction energy, barrier; kcal/mol)
CN(C)/C=C/CCl → C=CC(Cl)N(C)C: 1.1, 25.0
C/C=C/C(=C=O)NN → C/C=C/C(=N)C(N)=O: -58.7, 33.8
CC/C(C)=C(\C)NO → CCC(C)(O)C(C)=N: -43.1, 41.7
F/C=C\CCl → C=CC(F)Cl: -0.5, 53.8